Computed reactant, transition state and product (gas phase, no zero-point energy; from a machine-learned potential, ±0.6 kcal/mol)

CC1=CNCN2C(P)=C12 → C=NC(P)=C=C(C)C=N

Reactant (Å):
C -2.53 -0.56 0.26
C -1.10 -0.18 0.48
C -0.42 -0.41 1.64
N 0.95 -0.25 1.77
C 1.73 0.15 0.61
N 0.97 1.19 -0.13
C 0.47 0.76 -1.49
P 1.01 1.05 -3.16
C -0.31 0.48 -0.49
H -2.95 -1.01 1.15
H -3.13 0.32 0.01
H -2.63 -1.27 -0.56
H -0.93 -0.79 2.51
H 1.25 0.12 2.65
H 1.89 -0.73 -0.02
H 2.68 0.54 0.95
H 0.43 -0.11 -3.73
H 2.28 0.45 -2.99

Transition state (Å), 15.0 kcal/mol above it:
C -2.68 -0.33 0.41
C -1.19 -0.40 0.27
C -0.38 -0.70 1.39
N 0.93 -0.58 1.42
C 1.84 0.62 0.46
N 1.06 1.44 -0.29
C 0.51 0.68 -1.36
P 1.16 0.74 -3.05
C -0.52 0.08 -0.81
H -2.99 -0.68 1.40
H -3.04 0.70 0.29
H -3.18 -0.94 -0.34
H -0.89 -0.92 2.33
H 1.31 -0.66 2.36
H 2.48 -0.10 -0.05
H 2.33 1.15 1.28
H 0.52 -0.44 -3.50
H 2.38 0.09 -2.76

Product (Å), at -21.3 kcal/mol:
C -2.45 -0.08 0.48
C -1.00 -0.45 0.36
C -0.53 -1.62 1.14
N 0.70 -1.82 1.40
C 2.06 1.79 0.43
N 1.42 2.00 -0.65
C 0.67 0.90 -1.15
P 0.81 0.69 -2.96
C -0.15 0.21 -0.40
H -2.70 0.16 1.52
H -2.68 0.78 -0.14
H -3.08 -0.91 0.18
H -1.32 -2.28 1.49
H 0.81 -2.68 1.93
H 2.06 0.83 0.94
H 2.62 2.62 0.86
H 0.25 -0.61 -3.00
H 2.14 0.21 -2.96

Changing bonds at start, saddle and product (Å; atoms numbered as listed): N4-C5 1.45, 1.79, 3.98; N6-C9 1.51, 2.15, 2.39